C/N=C/OC(C)=O with 5 partners: lowest computed barriers found (electronic energies, gas phase; relative to separate molecules; closed-shell steps only)

barrier and reaction energy in kJ/mol
N,N-dimethylvinylamine → C/N=C/CC(OC(C)=O)N(C)C   155 ± 4   -96 ± 4
isoprene → C/N=C/OC1(C)CC(C)=CCO1   155 ± 4   -55 ± 4
aniline → CN[C@@H](OC(C)=O)[C@@H]1C=CC=CC1=N   170 ± 4   +49 ± 4
methanethiol → CC(=O)O[CH-][NH+](C)CS   276 ± 9   +185 ± 3
trimethylphosphine → C/N=C/OC(C)(O)CP(C)C   336 ± 3   -26 ± 3